Partners for O=S(=O)(Cl)CC1CCC1: lowest computed barriers found (gas phase, electronic energies; reactants and products apart; closed-shell steps only; ±4 kJ/mol)

hydrazine: Cl.NNS(=O)(=O)CC1CCC1, barrier 73 kJ/mol, ΔE -37 kJ/mol
methanol: COS(=O)(O)(Cl)CC1CCC1, barrier 206 kJ/mol, ΔE 141 kJ/mol
N,N-dimethylvinylamine: CN(C)CCOS(=O)(Cl)=CC1CCC1, barrier 291 kJ/mol, ΔE 152 kJ/mol
1-methoxybutadiene: C=CCC(OC)OS(=O)(Cl)=CC1CCC1, barrier 255 kJ/mol, ΔE 128 kJ/mol
dimethylborane: CBOC.O=S(Cl)CC1CCC1, barrier 233 kJ/mol, ΔE -83 kJ/mol
cyclopentadiene: O=S(=O)(CC1CCC1)[C@@H]1CC=C[C@H]1Cl, barrier 192 kJ/mol, ΔE -81 kJ/mol
acetic acid: CC(=O)OO.O=S(Cl)CC1CCC1, barrier 376 kJ/mol, ΔE 292 kJ/mol
methylborane: CBOS(=O)CC1CCC1.Cl, barrier 96 kJ/mol, ΔE -168 kJ/mol
ammonia: N.O=S(O)(Cl)=CC1CCC1, barrier 173 kJ/mol, ΔE 190 kJ/mol